Computed reactions and their energies (gas phase, electronic energies; reactants and products apart; ±0.7 kcal/mol)

# C1=CCC=C1.ClCC1CN1
- Cl[C@@H]([C@@H]1C=CCC1)[C@@H]1CN1: ΔE = -21.1 kcal/mol
- ClC[C@@]1([C@H]2C=CCC2)CN1: ΔE = -22.9 kcal/mol
- Cl[C@@H]([C@H]1C=CCC1)[C@H]1CN1: ΔE = -21.2 kcal/mol
- ClC[C@@H]1N[C@H]1[C@@H]1C=CCC1: ΔE = -22.1 kcal/mol
- ClC[C@@H]1N[C@H]1[C@H]1C=CCC1: ΔE = -22.1 kcal/mol
- ClC[C@@]1([C@@H]2C=CCC2)CN1: ΔE = -21.8 kcal/mol
- ClC[C@@H]1CN[C@H]2C=C[C@@H]1C2: ΔE = -37.7 kcal/mol

* * *

# C=C(C)CC(O)C(=N)CO
- C=C(C)C.N=C(C=O)CO: ΔE = 18.1 kcal/mol
- CC1(C)C[C@@H](O)C(=N)[C@@H]1O: ΔE = -15.0 kcal/mol
- C[C@@H]1CN=C(CO)[C@@H](O)C1: ΔE = -11.7 kcal/mol
- C=C(C)CC=O.N=CCO: ΔE = 19.9 kcal/mol
- C=C(C)CCO.N#CCO: ΔE = 15.8 kcal/mol
- C[C@@H]1CN=C(CO)[C@H](O)C1: ΔE = -12.2 kcal/mol
- C=C(C)CC(O)C=N.C=O: ΔE = 28.3 kcal/mol

* * *

# N#CCC1CN1.S
- N=C(S)CC1CN1: ΔE = -5.6 kcal/mol
- SN[C]CC1CN1: ΔE = 46.2 kcal/mol